Easiest reactions found, calculated (gas phase, no zero-point energy; reactants and products apart; machine-learned potential)

C=C[BH-](C(P)S)[S+](S)C/N=C\Br
  CC1[BH-](C(P)S)/[N+](=C\SS)C1Br   Ea = 192 ± 4 kJ/mol, ΔE -98 ± 4 kJ/mol
  C=C[BH-](C=P)[S+](S)C/N=C\Br.S   Ea = 241 ± 4 kJ/mol, ΔE 85 ± 4 kJ/mol

---

C[C@H]1N(C)O[C@]1(N)F
  CC1C(=N)ON1C.F   Ea = 167 ± 2 kJ/mol, ΔE 42 ± 2 kJ/mol
  C/C=N/C.NC(=O)F   Ea = 184 ± 9 kJ/mol, ΔE -186 ± 2 kJ/mol
  CC(C(=N)F)N(C)O   Ea = 191 ± 3 kJ/mol, ΔE -15 ± 2 kJ/mol

---

CCC1=CC(Cl)O1
  CCC(=O)/C=C/Cl   Ea = 93 ± 2 kJ/mol, ΔE -106 ± 2 kJ/mol
  C/C=C1/C=CO1.Cl   Ea = 234 ± 2 kJ/mol, ΔE 87 ± 2 kJ/mol
  CCC1(Cl)C=CO1   Ea = 246 ± 2 kJ/mol, ΔE 8 ± 2 kJ/mol
  C#CCC.O=CCl   Ea = 260 ± 2 kJ/mol, ΔE 50 ± 2 kJ/mol

---

OOCc1ccncc1.S
  O=[SH2].OCc1ccncc1   Ea = 157 ± 3 kJ/mol, ΔE -106 ± 3 kJ/mol
  OOCC1=CC=NC(S)C1   Ea = 246 ± 3 kJ/mol, ΔE 46 ± 3 kJ/mol
  OOC[C@H]1C=CN=C[C@@H]1S   Ea = 272 ± 3 kJ/mol, ΔE 58 ± 3 kJ/mol

---

NSCC=O.O=C1OC1(Cl)Cl
  NS/C=C\OC1(O)OC1(Cl)Cl   Ea = 140 ± 3 kJ/mol, ΔE -23 ± 3 kJ/mol

---

CC1OC=CO1.NSON=C=O
  CC1OC=C(C(=O)NOSN)O1   Ea = 136 ± 4 kJ/mol, ΔE -139 ± 4 kJ/mol